Isomers, calculated energies in kcal/mol (gas phase, no zero-point energy; best shapes found; ±0.8 kcal/mol)

| isomer | energy |
|---|---|
| O=NO[C@@H]1C(=O)NC(=O)[C@@H]1F | 0.0 |
| O=C1NC(=O)[C@H](F)[C@@H]1[N+](=O)[O-] | 0.7 |
| O=C1NC(=O)C(F)/C1=[N+](\[O-])O | 3.7 |
| O=NOC(=O)NC(=O)/C=C/F | 8.6 |
| O=C1C=[N+]([O-])OC(F)C(=O)N1 | 22.2 |

| isomer | energy |
|---|---|
| C[C@@H](SN)[C@@H](N)CCl | 0.0 |
| C[C@@H](SN)[C@H](Cl)CN | 0.6 |
| CC(SN)[C-](Cl)C[NH3+] | 59.7 |